Easiest reactions found, calculated (electronic energies, gas phase; reactants and products apart; closed-shell steps only; machine-learned potential)

Reactions of C=C1COC1=O.COCCS
1. C=C(CO)C(=O)SCCOC; energy change -0.95 ± 0.03 eV, activation energy 1.75 ± 0.03 eV
2. COCCSC1(C)COC1=O; energy change -1.08 ± 0.03 eV, activation energy 1.99 ± 0.09 eV  (addition)
3. OC1=C(CCOCCS)CO1; energy change 0.00 ± 0.03 eV, activation energy 3.15 ± 0.03 eV  (addition)

Reactions of CC(O)NNS.CP1CCC1=N
1. C[C@H](NNS)O[C@@]1(N)CCP1C; energy change -0.50 ± 0.04 eV, activation energy 1.82 ± 0.04 eV  (addition)
2. CC(O)NN(S)P(C)CCC=N; energy change -0.96 ± 0.04 eV, activation energy 2.23 ± 0.04 eV
3. CC(O)N(NS)P(C)CCC=N; energy change -1.09 ± 0.04 eV, activation energy 2.32 ± 0.04 eV

Reactions of FC1=CC1Cl.OC1=NNCO1
1. O=C1OCNN1[C@]1(F)C[C@H]1Cl; energy change -2.70 ± 0.03 eV, activation energy 0.50 ± 0.03 eV  (addition)
2. O[C@]1([C@]2(F)C[C@@H]2Cl)N=NCO1; energy change -2.00 ± 0.03 eV, activation energy 1.32 ± 0.03 eV  (addition)
3. O[C@H]1OCNN1[C@H]1C(F)=C1Cl; energy change -0.17 ± 0.03 eV, activation energy 2.29 ± 0.03 eV  (addition)

Reactions of CON=C=C1CCO1
1. C=O.N#CC1CCO1; energy change -2.03 ± 0.02 eV, activation energy 0.65 ± 0.03 eV  (loss of formaldehyde)

Reactions of N#CN=S
1. N1=C2N=S12; energy change 1.96 ± 0.09 eV, activation energy 2.35 ± 0.09 eV

Reactions of OCC/C(=C\F)[SiH2]O
1. F/C=C1\CCO[SiH2]1.O; energy change 0.56 ± 0.02 eV, activation energy 1.36 ± 0.02 eV  (loss of water)
2. O[SiH]1OCC/C1=C\F.[H][H]; energy change -0.48 ± 0.02 eV, activation energy 1.77 ± 0.02 eV  (loss of hydrogen)
3. O[SiH2]OCC/C=C\F; energy change -0.90 ± 0.02 eV, activation energy 2.43 ± 0.03 eV
4. C=C(CF)[SiH2]O.C=O; energy change 1.12 ± 0.02 eV, activation energy 2.44 ± 0.02 eV  (loss of formaldehyde)
5. O[SiH2][C@H]1CCO[C@H]1F; energy change -0.63 ± 0.02 eV, activation energy 2.92 ± 0.02 eV

Reactions of COC1(CN)CO1
1. COC(C=O)CN; energy change -0.61 ± 0.02 eV, activation energy 2.03 ± 0.02 eV
2. CO/C(=C/N)CO; energy change -0.35 ± 0.02 eV, activation energy 2.53 ± 0.02 eV
3. C=O.CO/C=C\N; energy change 0.50 ± 0.02 eV, activation energy 2.75 ± 0.02 eV  (loss of formaldehyde)
4. COCC(=O)CN; energy change -0.75 ± 0.02 eV, activation energy 2.98 ± 0.02 eV
5. C=N.CO.[C]1CO1; energy change 3.65 ± 0.02 eV, activation energy 3.86 ± 0.02 eV

Reactions of N#C/N=C(\F)C(Cl)=C=O
1. N#CN1C(=O)C(Cl)=C1F; energy change 0.70 ± 0.03 eV, activation energy 0.82 ± 0.03 eV  (ring closure (ring of 4))
2. N#CN=C=C(Cl)C(=O)F; energy change 0.18 ± 0.03 eV, activation energy 1.40 ± 0.03 eV  ([1,3] shift of a group)

Reactions of CCC(CC)N(C)C=O
1. C/C=C/CC.CNC=O; energy change 0.85 ± 0.03 eV, activation energy 3.65 ± 0.03 eV
2. CCCCC.CN=C=O; energy change 0.48 ± 0.03 eV, activation energy 3.70 ± 0.03 eV
3. CCC(CCC=O)NC; energy change 0.76 ± 0.03 eV, activation energy 4.74 ± 0.03 eV
4. CCC(C)CN(C)C=O; energy change 0.05 ± 0.03 eV, activation energy 4.79 ± 0.03 eV

Reactions of ONCCC1=NNCCO1
1. OCCN/N=C1/CCNO1; energy change 0.35 ± 0.03 eV, activation energy 2.73 ± 0.03 eV
2. N=CCC1=NNCCO1.O; energy change -1.03 ± 0.03 eV, activation energy 2.76 ± 0.03 eV  (loss of water)
3. C=C.N=NC(=O)CCNO; energy change 1.47 ± 0.03 eV, activation energy 2.76 ± 0.03 eV  (retro-[4+2] cycloaddition)
4. C=CNNC(=O)CCNO; energy change 0.04 ± 0.03 eV, activation energy 3.41 ± 0.03 eV
5. OCCNN=C=CCNO; energy change 1.53 ± 0.03 eV, activation energy 3.84 ± 0.03 eV
6. O=CCN/N=C/CCNO; energy change 0.67 ± 0.03 eV, activation energy 4.09 ± 0.03 eV
7. C=N/N=C(/CCNO)OC; energy change 0.85 ± 0.03 eV, activation energy 4.97 ± 0.03 eV

Reactions of C[C@]1(C#N)C[C@@]1(N)C=S
1. CC(C#N)CC(N)=C=S; energy change 0.04 ± 0.03 eV, activation energy 1.69 ± 0.09 eV
2. CC(C)(C#N)C(N)=C=S; energy change 0.01 ± 0.03 eV, activation energy 1.98 ± 0.09 eV

Reactions of CC1(S)N=C[SiH2]1
1. CC1([S-])[NH+]=C[SiH2]1; energy change 0.91 ± 0.02 eV, activation energy 1.45 ± 0.02 eV  ([1,3] hydrogen shift)
2. C/C(S)=N/C=[SiH2]; energy change 0.54 ± 0.02 eV, activation energy 1.48 ± 0.02 eV  (ring opening)
3. CC12[SiH2]CN1S2; energy change 0.43 ± 0.02 eV, activation energy 2.52 ± 0.09 eV